Addition, calculated (electronic energies, gas phase; relative to separate molecules; closed-shell steps only; from a machine-learned potential)

barrier, reaction energy in kcal/mol
CNCC(N)=S.N=C(Cl)C1CN1 | CNCC(=N)S[C@](N)(Cl)[C@H]1CN1 | 22.7 ± 0.8 | -1.8 ± 0.8
C=CC(N)=O.F | N/C(O)=C/CF | 23.4 ± 0.4 | 8.6 ± 0.4
C=CC(=O)O.C=CO | C=CC(O)(O)CC=O | 26.0 ± 0.3 | -7.2 ± 0.3
C=CCC.C=CO | CCCCCC=O | 29.1 ± 0.3 | -32.5 ± 0.3
BC.C=Cc1ccc(N)cc1 | C=C[C@@]1(BC)C=C[C@@H](N)C=C1 | 34.2 ± 0.8 | 12.1 ± 0.8
C=CCC#N.O=CO | CC(CC#N)OC=O | 35.2 ± 0.6 | -18.6 ± 0.6
C=CCF.O=CO | O=COCCCF | 36.5 ± 0.5 | -17.3 ± 0.5
C=Cc1cccs1.Oc1ccccc1 | O=C1C=CC=CC1CCc1cccs1 | 38.8 ± 1.0 | -3.2 ± 1.0
C=Cc1ccncc1.[SiH4] | C/C=C1/C=CN=CC1[SiH3] | 40.3 ± 0.6 | -3.3 ± 0.6
Br.C=CC(=O)O | CC(Br)C(=O)O | 40.6 ± 0.5 | -18.9 ± 0.5
C=CO.C=CSC | C=COC(C)SC | 40.8 ± 0.5 | -15.8 ± 0.5
C=CCl.Cl | CC(Cl)Cl | 41.0 ± 0.3 | -19.1 ± 0.3
C=CN.c1ccoc1 | N=CCC1C=COC1 | 41.9 ± 0.6 | -7.8 ± 0.6
C=CC1CCC1.C=COC | COCCCC=C1CCC1 | 43.6 ± 0.4 | -20.2 ± 0.4
Br.C=Cc1ccc(F)cc1 | C=CC1=CCC(F)(Br)C=C1 | 43.6 ± 0.8 | 10.9 ± 0.8
C=C[Si](C)(C)C.CN | CNCC[Si](C)(C)C | 43.8 ± 0.6 | -19.1 ± 0.6
C=CCN.c1cc[nH]c1 | C[C@H](CN)[C@@H]1C=CN=C1 | 47.3 ± 0.7 | -8.9 ± 0.6
C=CCC=C.c1cc[nH]c1 | C=C/C=C\CC1C=CNC1 | 47.4 ± 0.7 | -2.3 ± 0.7
C=Cc1ccccc1.CS | CSCCc1ccccc1 | 48.0 ± 0.8 | -21.7 ± 0.7
C=Cc1ccc(C)cc1.CO | COC(C)c1ccc(C)cc1 | 50.9 ± 0.4 | -17.5 ± 0.4
C=C.N | CCN | 55.6 ± 0.2 | -16.6 ± 0.2
C=Cc1ccc(C(F)(F)F)cc1.S | C=CC1=C[C@H](S)[C@@H](C(F)(F)F)C=C1 | 57.6 ± 2.2 | 11.0 ± 0.9
C=Cc1ccco1.c1cc[nH]c1 | c1coc(CCn2cccc2)c1 | 69.2 ± 0.8 | -18.5 ± 0.8
C=Cc1ccccc1.F | FC/C=C1\C=CC=CC1 | 76.4 ± 0.7 | 21.7 ± 0.6
C#CCC=C.CC(=O)O | C#CCCCCC(=O)O | 85.6 ± 0.5 | -23.9 ± 0.4